Loss of fluoromethane, calculated (electronic energies, gas phase; closed-shell steps only)

(barrier; kJ/mol)
C=C1CC1(F)OC>>C=C1CC1=O.CF  350 ± 2
CCCCF>>C=CC.CF  393 ± 2
CNC(=O)C(C)(C)CF>>C=C(C)C(=O)NC.CF  367 ± 9
CC(=O)CCCCF>>C=CCC(C)=O.CF  407 ± 2
FCCCCC1CC1>>C=CCC1CC1.CF  393 ± 2
CNC(F)(C#N)OC>>CF.CNC(=O)C#N  292 ± 2
FCCCCCCl>>C=CCCCl.CF  394 ± 2
OCCCCF>>C=CCO.CF  399 ± 2